Calculated reactions and barriers (gas phase, electronic energies; relative to separate molecules; ±0.6 kcal/mol)

CO[CH2:1][Br:2].c1c[cH:3][cH:4]o1>>CO[CH2:1][C@@H:3]1C=CO[C@@H:4]1[Br:2]
broken C1-Br2; formed C1-C3, Br2-C4
energy change -5.1 kcal/mol, barrier 42.0 kcal/mol

CO[CH2:1]Br.c1c[cH:3]o[cH:2]1>>CO[C@@H:1](Br)[C@H:2]1C=C[CH2:3]O1
broken C1-H4; formed C1-C2, H4-C3
energy change -7.1 kcal/mol, barrier 61.8 kcal/mol

CO[CH2:1]Br.c1c[cH:3]o[cH:2]1>>CO[C@@H:1](Br)[C@@H:2]1C=C[CH2:3]O1
broken C1-H4; formed C1-C2, H4-C3
energy change -6.8 kcal/mol, barrier 65.2 kcal/mol

BrCO[CH3:1].c1c[cH:3]o[cH:2]1>>BrCO[CH2:1][CH:3]1C=C[CH2:2]O1
broken C1-H4; formed C1-C3, H4-C2
energy change -4.8 kcal/mol, barrier 65.8 kcal/mol